Partners for C=C(C)CC(=O)F: lowest calculated barriers found (electronic energies, gas phase; reactants and products apart; closed-shell steps only; ±3 kJ/mol)

barrier and reaction energy in kJ/mol
dimethylborane → C=C(C)CC(F)OB(C)C   33   -184
diazomethane → CC1(CC(=O)F)CCN=N1   64   -161
isoprene → CC1=CCCC(C)(CC(=O)F)C1   108   -179
methanol → C=C(C)CC(=O)OC.F   115   -42
methylamine → C=C(C)CC(O)(F)NC   123   -32
ethanol → C=C(C)CC(O)(F)OCC   146   -40
trimethylamine → C=C(C)CC(=O)N(C)C.CF   298   -6